Lowest calculated barriers found (gas phase, no zero-point energy; closed-shell steps only)

**CC[C@@]1([C@@H](O)CO)N[C@@H]1C**
- CC[C@H](C(C)=N)[C@@H](O)CO: barrier 65 ± 2 kcal/mol, reaction energy -19 ± 1 kcal/mol
- CC/N=C(\CC)C(O)CO: barrier 70 ± 1 kcal/mol, reaction energy -14 ± 1 kcal/mol
- CC/C(=C(\O)CO)C(C)N: barrier 72 ± 2 kcal/mol, reaction energy -10 ± 1 kcal/mol
- C=C[C@](N)(CC)[C@@H](O)CO: barrier 73 ± 1 kcal/mol, reaction energy -9 ± 1 kcal/mol

* * *

**C[SiH2]C1=C(N(C)C)CCO1**
- CN(C)C1=C[SiH](C)OCC1: barrier 62 ± 1 kcal/mol, reaction energy -47 ± 1 kcal/mol
- C=CC(C(=O)[SiH2]C)N(C)C: barrier 66 ± 1 kcal/mol, reaction energy +6 ± 1 kcal/mol
- C/C=C(\C(=O)[SiH2]C)N(C)C: barrier 75 ± 1 kcal/mol, reaction energy 0 ± 1 kcal/mol
- C[SiH2][C@@]12OC[C@@H]1[C@@H]2N(C)C: barrier 84 ± 2 kcal/mol, reaction energy +33 ± 1 kcal/mol